Computed reactions, easiest found (gas phase, electronic energies; products apart; closed-shell steps only; from a machine-learned potential, ±0.02 eV)

CB(C)B(C)O

| product | reaction energy (eV) | barrier (eV) | kind |
|---|---|---|---|
| C.CB1OB1C | +0.27 | 2.39 | loss of methane |
| CB=O.CBC | -0.03 | 2.45 |  |
| C.CB(C)B=O | +0.01 | 2.59 | loss of methane |
| C.CB1CB1O | +1.89 | 2.93 | loss of methane |

---

CCOC(C)(F)NO

| product | reaction energy (eV) | barrier (eV) | kind |
|---|---|---|---|
| CCO/C(C)=N\O.F | +0.38 | 1.68 | loss of hydrogen fluoride |
| C/C(F)=N\O.CCO | +0.63 | 2.57 | loss of ethanol |
| C=C.CC(O)(F)NO | +0.66 | 3.10 | loss of ethylene |
| CC(=O)NO.CCF | +0.05 | 3.29 |  |
| CCOC(O)(F)NC | -1.60 | 3.50 |  |
| C.CCO/C(F)=N\O | +0.84 | 4.47 | loss of methane |

---

C[C@]12CN[C@H](N=C(S)O1)O2

| product | reaction energy (eV) | barrier (eV) | kind |
|---|---|---|---|
| CC(=O)CN/C=N\C(=O)S | -0.34 | 0.88 |  |
| C[C@]12CN[C@H](NC(=S)O1)O2 | -0.32 | 1.26 | [1,3] hydrogen shift |
| C[C@@]1(O)CN[C@H](N=C=S)O1 | -0.10 | 1.98 |  |

---

NC(F)(C=O)C(=O)Cl

| product | reaction energy (eV) | barrier (eV) | kind |
|---|---|---|---|
| Cl.N=C(F)C=O.[C-]#[O+] | +0.77 | 1.61 |  |
| N[C@]1(C(=O)Cl)O[C@@H]1F | +0.58 | 1.96 |  |
| N/C(F)=C(/Cl)OC=O | +0.48 | 2.47 | [1,3] shift of a group |
| F.N=C(C=O)C(=O)Cl | +0.54 | 2.61 | loss of hydrogen fluoride |
| N=C(F)C(=O)Cl.[CH]O | +3.52 | 2.98 |  |